Easiest computed reactions found for N#CCCC(=O)Cl, by partner (gas phase, electronic energies; relative to the pair in contact; products in contact; closed-shell steps only; ±3 kJ/mol)

acetylium: CC(=[OH+])O/C(Cl)=C\CC#N, barrier 159 kJ/mol, ΔE 56 kJ/mol
methanethiolate: CS.N#CC/C=C(\[O-])Cl, barrier 18 kJ/mol, ΔE -10 kJ/mol
cyanide: N#CCCC(=O)C#N.[Cl-], barrier 8 kJ/mol, ΔE -81 kJ/mol
acetate: CC(=O)OC(=O)CCC#N.[Cl-], barrier 10 kJ/mol, ΔE -55 kJ/mol
methoxymethyl cation: C=O.CCl.N#CCCC#[O+], barrier 247 kJ/mol, ΔE 59 kJ/mol
borohydride: B.N#CCCC=O.[Cl-], barrier 28 kJ/mol, ΔE 1 kJ/mol
acetaldehyde enolate: C=CO.N#CC/C=C(\[O-])Cl, barrier 10 kJ/mol, ΔE -29 kJ/mol